Isomers by computed energy, kcal/mol (gas phase, no zero-point energy; best shapes found)

| isomer | energy |
|---|---|
| SN=C=N/C=C/Cl | 0.0 |
| [S-]N=C=[N+]=CCCl | 5.6 ± 2.1 |
| S/N=C1N=C/1CCl | 26.3 ± 2.1 |
| S=NC1=NC1CCl | 37.5 ± 2.1 |
| ClC[C@H]1N2S3=N[C@@]123 | 53.7 ± 2.1 |

| isomer | energy |
|---|---|
| C=C(N)N=N | 0.0 |
| CC(N)=[N+]=[N-] | 5.7 ± 0.3 |
| CC1=N[N-][NH2+]1 | 58.0 ± 0.4 |

| isomer | energy |
|---|---|
| BC1=CC=C(O)C1 | 0.0 |
| B/C=C1\CC(=C)O1 | 25.1 ± 0.5 |
| BC#CCC(=C)O | 29.7 ± 0.5 |
| BC#C[C@H]1C[C@H]1O | 40.8 ± 0.5 |

| isomer | energy |
|---|---|
| NP1OCC(Cl)C=C1Cl | 0.0 |
| NP1OCC=CC1(Cl)Cl | 6.0 ± 0.6 |
| N=POCCC=C(Cl)Cl | 19.6 ± 0.6 |
| N=POC/C=C\C(Cl)Cl | 19.9 ± 0.6 |
| N=PC(Cl)(Cl)/C=C\CO | 46.2 ± 0.6 |

| isomer | energy |
|---|---|
| [NH2+]=C=C([O-])OC#CCCO | 0.0 |
| N=C=C(O)OC#CCCO | 9.0 ± 0.7 |
| N=C/C(O)=[O+]\[C-]=C=CCO | 31.9 ± 2.1 |

| isomer | energy |
|---|---|
| N#C/C=C(\N)[O-] | 0.0 |
| N#CCC(=N)[O-] | 5.6 ± 0.4 |
| N#C[CH-]C(=N)O | 13.1 ± 0.4 |
| N=C=CC(=N)[O-] | 37.3 ± 0.4 |
| N#C/[C-]=C(\N)O | 41.0 ± 0.4 |

| isomer | energy |
|---|---|
| CC(=O)C1C=C(C)CC1 | 0.0 |
| C=C1O[C@]2(C)CC[C@H]1C2 | 4.8 ± 0.4 |
| CC1=C/C(=C(/C)O)CC1 | 6.5 ± 0.4 |
| C=C(O)C1C=C(C)CC1 | 11.6 ± 0.4 |

| isomer | energy |
|---|---|
| CC1(N)NCC=C1Cl | 0.0 |
| C[C@]12NCC[C@@]1(Cl)N2 | 9.3 ± 0.6 |
| C=C(N)/C(Cl)=C\CN | 12.6 ± 0.6 |

| isomer | energy |
|---|---|
| C/N=C(\Br)C(C)N | 0.0 |
| CN/C(Br)=C(\C)N | 4.2 ± 0.5 |
| CN[C@]1(Br)N[C@@H]1C | 18.8 ± 0.5 |

| isomer | energy |
|---|---|
| O=C/C=C(/O)C=O | 0.0 |
| C=C(O)C(=O)C=O | 3.8 ± 0.3 |
| O=C=C/C(O)=C\O | 16.9 ± 0.3 |
| O=C=C(O)CC=O | 18.1 ± 0.3 |
| O=CC1(O)CC1=O | 30.5 ± 0.3 |